Isomers, calculated energies in kJ/mol (gas phase, electronic energies; best shapes found; ±1.7 kJ/mol)

isomer,energy
CC[C@@H]1COC(=O)[C@@H](C)C1,0
C=C(CC)CCC(=O)OC,63
CO[C@@]12CC[C@@H](CO1)[C@H]2C,98
CCC1CC=C(OC)OC1,126
CCC(C=O)C/C=C/OC,166

isomer,energy
C=CC(C=C)CC=O,0
C=CO/C=C\C=C/C,38
C=C/C=C\COC=C,53

isomer,energy
O=CCC/C=C/Oc1ccccc1,0
C=COC(C=C)Oc1ccccc1,61
C=CO/C=C/CC1C=CC=CC1=O,111
C=CO[C@@H]1OC2=C[C@H]3C=C[C@@H]2[C@@H]1C3,200

isomer,energy
CC(S)C(C)(C)C(=O)O,0
CC(C(=O)O)C(C)(C)S,1
CC1SC(O)(O)C1(C)C,75